Loss of hydrogen, calculated reaction energy and barrier (gas phase, electronic energies; products apart, ions in contact; closed-shell steps only; machine-learned potential)

reaction energy, barrier in kcal/mol
- C/C=[O+]/C(F)(F)F → C=C=[O+]C(F)(F)F.[H][H]: 61.9 ± 0.5, 71.2 ± 0.5
- C=C(C[SiH3])C(C)CCC → C=C1C[SiH2]CC1CCC.[H][H]: 13.0 ± 0.6, 80.8 ± 0.6
- CC/C(S)=C(\S)Cl → CCC(=S)C(=S)Cl.[H][H]: 32.0 ± 0.5, 63.3 ± 0.5
- CC/C=C(/C)F → C=C(F)/C=C\C.[H][H]: 36.7 ± 0.4, 91.7 ± 0.5
- C=C=C(C)C → C#CC(=C)C.[H][H]: 36.3 ± 0.2, 78.8 ± 0.2
- C/C(N)=C(/C)P → CC(=N)C(C)=P.[H][H]: 31.1 ± 0.4, 73.0 ± 0.5
- C/C(Cl)=C\P → C=C(Cl)C=P.[H][H]: 34.8 ± 0.3, 57.7 ± 0.3
- C=C(C[SiH3])C(C)CCC → C=C1C[SiH2][C@H](CC)[C@H]1C.[H][H]: 13.1 ± 0.6, 81.4 ± 0.6
- OC(F)[SiH2]NP → F[C@H]1O[Si@@H]1NP.[H][H]: 19.9 ± 0.4, 63.2 ± 0.5
- CC/C(=C\SC)C[SiH3] → CS/C=C1\CC[SiH2]C1.[H][H]: 14.0 ± 0.6, 82.3 ± 0.6
- BC(O)=C(C)C → C=C(C)C1=[O+][BH2-]1.[H][H]: 30.7 ± 0.4, 70.0 ± 0.4
- PC1=NC1 → P=C1C=N1.[H][H]: 40.2 ± 0.3, 76.0 ± 0.3